Loss of butadiene: 7 computed examples (gas phase, electronic energies; products apart; closed-shell steps only; from a machine-learned potential)

reaction energy, barrier in eV
- C=CCC(=O)OC(C)C=C → C=CC=C.C=CCC(=O)O: +0.59 ± 0.02, 2.15 ± 0.02
- C=C/C=C/B(O)O → C=CC=C.O=BO: +1.15 ± 0.02, 2.85 ± 0.02
- C=CC(=C)B(O)O → C=CC=C.O=BO: +1.12 ± 0.02, 3.06 ± 0.02
- C=C/C=C/[Si](C)(C)C → C=CC=C.C=[Si](C)C: +2.37 ± 0.03, 3.98 ± 0.03
- C=C/C=C/P(C)C → C=CC=C.C=PC: +1.39 ± 0.02, 3.29 ± 0.09
- C=C/C=C/SC → C=CC=C.C=S: +1.29 ± 0.02, 3.32 ± 0.09
- C=CC(=C)[Si](C)(C)C → C=CC=C.C=[Si](C)C: +2.28 ± 0.02, 3.96 ± 0.03